Computed reactions and their energies (electronic energies, gas phase; products apart; closed-shell steps only; from a machine-learned potential)

C#CCCCCCO

| product | reaction energy (eV) |
|---|---|
| C=C=C.C=CCCO | 0.99 ± 0.02 |
| C#CCCCC=C.O | 0.49 ± 0.01 |
| C=C1CCCC1CO | -1.33 ± 0.01 |
| C=C1CC1CCCO | 0.19 ± 0.01 |

---

OB(O)CCCc1ccncc1

| product | reaction energy (eV) |
|---|---|
| OB1CCC[C@H]2C=CN=C[C@@H]2O1 | 1.16 ± 0.04 |

---

C[C@H](/N=C1\C[C@]1(C)O)OCO

| product | reaction energy (eV) |
|---|---|
| C=O.C[C@@H](O)/N=C1\C[C@]1(C)O | 0.70 ± 0.03 |
| CC(C)=O.[C-]#[N+]C(C)OCO | -0.48 ± 0.03 |